Calculated relative energies of isomers, kJ/mol (electronic energies, gas phase; best shapes found; machine-learned potential)

isomer,energy
CC(=O)/C=C(\O)C(=O)S,0
C/C(O)=C\C(=O)C(=O)S,29 ± 3
C=C(O)/C=C(\O)C(=O)S,64 ± 3
C=C(O)CC(=O)C(O)=S,71 ± 3
C=C(O)/C=C(\O)C(O)=S,75 ± 3
C=C(O)CC1(O)SC1=O,122 ± 3

isomer,energy
CC/C=C/N(C=O)CC(=O)OC,0
C=CCCN(C=O)CC(=O)OC,15 ± 4
COC(=O)CN(C=O)CC1CC1,34 ± 4
COC1CN(CC2CC2)C(=O)O1,39 ± 4

isomer,energy
NC(=O)/C(=C\F)CO,0
NC(=O)[C@@H]1[C@H](O)[C@H]1F,35 ± 2
NC(=O)C1(CF)CO1,50 ± 2
N=C(O)/C(=C\F)CO,61 ± 2
N/C(O)=C1/COC1F,124 ± 2
NC1(O)OC/C1=C/F,137 ± 2

isomer,energy
CCC(C=O)SN,0
CC/C(=C/O)SN,18 ± 2
CC[C@@H]1SN[C@@H]1O,45 ± 2

isomer,energy
CN(C#[O+])[B-](F)(F)F,0
CN(B(F)F)C(=O)F,15 ± 2
C[O+]=C=N[B-](F)(F)F,107 ± 2
OC1=[N+]([B-](F)(F)F)C1,149 ± 2

isomer,energy
C=C(C)CN(C=O)Cc1cccs1,0
C=C1COCN(Cc2cccs2)C1,79 ± 4
C=C(C)CN(C=O)C1C=CSC1=C,84 ± 4

isomer,energy
C=NC(C)(C)/B=C/C#N,0
C=NC(C)(C)B=C=C=N,41 ± 3
C#[N+]C(C)(C)/[BH-]=C/C#N,69 ± 3
C=[NH+]C(C)(C)[B-]#CC#N,123 ± 3
[CH]NC(C)(C)/B=C/C#N,159 ± 3

isomer,energy
CN(C=O)CBr,0
CO/C=N/CBr,79 ± 2
C/N=C/OCBr,82 ± 2
C=[N+](C)C([O-])Br,136 ± 2
CN1[C@@H](O)[C@@H]1Br,148 ± 2

isomer,energy
[SiH3]Oc1ccncc1,0
O=c1ccn([SiH3])cc1,54 ± 2
OC1=C=CN([SiH3])C=C1,235 ± 2
[O-]C1=CC[N+](=[SiH2])C=C1,336 ± 9

isomer,energy
NO[C@@H]1C[C@H]2N=C[C@H]2[C@@H]1C=O,0
C=C(CC1C=NC1)ONC=O,35 ± 3
C=N/C=C\C(C=O)C(=C)ON,51 ± 3
C=N/C=C/C(C=O)C(=C)ON,54 ± 3
C=C(ON)[C@@H](C=O)[C@H]1C=NC1,71 ± 3
C=C(ON)[C@H]1[C@@H](O)[C@H]2N=C[C@H]21,124 ± 3